Isomers, calculated energies in kJ/mol (electronic energies, gas phase; best shapes found; from a machine-learned potential, ±3 kJ/mol)

C=C1NCC(N)C1=O  0
CC1=C([O-])C(=[NH2+])CN1  38
C=C(C=O)NCC=N  61
C=C(NC)C(=O)C=N  65
CC1=C([O-])C(N)C=[NH+]1  80
C=C1NC[C@H]2N[C@@]12O  87
C[C@]12NC[C@H](N1)C2=O  90
CC(=C=O)NCC=N  113
C=C1N2C[C@H](N)[C@@]12O  227

---

C#C/C(CC)=C(\C)C#N  0
C=C1/C(=C\C)C1(C)C#N  71
C#C/C(=C\C)C(C)=C=N  108

---

C=C(Cl)C(O)F  0
C/C(Cl)=C(\O)F  10
C[C@]1(Cl)O[C@@H]1F  44

---

CC1(C)C(=O)CC=C1N  0
COC1=C(C)C(=N)CC1  64
COC1=CCC(N)=C1C  82
COC1=C(C)C(N)=CC1  95
COC1C=CC(N)=C1C  120
CO[C@]12C[C@H]1C(=N)[C@@H]2C  228

---

S=C(C#CBr)C1(Cl)CC=[NH+][N-]1  0
S/C(C#CBr)=C(/Cl)CC1N=N1  9
S=C(C#CBr)[C@]1(Cl)C[C@@H]2NN21  74

---

CCCC(N)(SC)C(N)=O  0
CS[C@]1(N)C[C@H](C)O[C@@H]1N  57
CS[C@@]1(N)O[C@@H](C)C[C@H]1N  60
CS[C@@](N)(C=N)C[C@H](C)O  105
C/C=C/[C@@](N)(SC)[C@@H](N)O  112